Calculated reactions, lowest barriers found (electronic energies, gas phase; relative to the pair in contact; products in contact; from a machine-learned potential)

# C#CC=C.O=N[O-]
- [CH-]=C(C=C)ON=O: barrier 21.1 ± 0.5 kcal/mol   reaction energy 19.1 ± 0.5 kcal/mol  (addition)
- C#CC(=C)N=O.[OH-]: barrier 45.7 ± 0.5 kcal/mol   reaction energy 27.4 ± 0.5 kcal/mol
- C=CON=O.[C-]#C: barrier 60.3 ± 0.6 kcal/mol   reaction energy 43.4 ± 0.5 kcal/mol  (substitution at carbon)

# C=CC(F)F.CC#[O+]
- C=CC(F)/[O+]=C(/C)F: barrier 15.2 ± 0.6 kcal/mol   reaction energy 0.7 ± 0.6 kcal/mol
- C=C=[O+]C(C)C(F)F: barrier 42.1 ± 0.6 kcal/mol   reaction energy 25.9 ± 0.6 kcal/mol  (addition)
- C=C=[O+]CCC(F)F: barrier 42.3 ± 0.6 kcal/mol   reaction energy 22.4 ± 0.6 kcal/mol  (addition)

# C=[N+]([O-])[O-].OB(O)/C=C/CCl
- O=[N+]([O-])CC/C=C/B(O)O.[Cl-]: barrier 18.3 ± 0.8 kcal/mol   reaction energy -34.7 ± 0.8 kcal/mol  (substitution at carbon)
- C=C=CB(O)O.C=[N+]([O-])O.[Cl-]: barrier 48.2 ± 0.8 kcal/mol   reaction energy 21.5 ± 0.8 kcal/mol  (loss of chloride)
- O=NO.[CH2-]OB(O)/C=C/CCl: barrier 82.4 ± 2.1 kcal/mol   reaction energy 57.1 ± 0.8 kcal/mol

# C=COc1ccccc1.[NH4+]
- C/C=[O+]/c1ccccc1.N: barrier 15.4 ± 0.7 kcal/mol   reaction energy 11.0 ± 0.7 kcal/mol  (hydrogen transfer between molecules)